Calculated relative energies of isomers, kcal/mol (gas phase, electronic energies; best shapes found; ±0.8 kcal/mol)

isomer,energy
C#CC[C@@H]1C[C@H](O)[C@H](C)[C@H]1N,0.0
C#CC[C@H](CC=O)[C@H](N)CC,8.4
C#CC[C@H](/C=C/O)[C@H](N)CC,18.8